Calculated reaction path (gas phase, no zero-point energy; from a machine-learned potential, ±3 kJ/mol)

CCN1[C@H](C)[C@@]1(C)C(N)=S → CCN1[C@H](C)[C@@]1(C)C(=N)S ([1,3] hydrogen shift)

Reactant (Å):
C -1.1 1.9 1.8
C 0.1 1.5 1.0
N -0.3 0.8 -0.2
C 0.8 0.2 -1.0
C 0.8 0.4 -2.5
C -0.2 -0.7 -0.3
C -1.4 -1.3 -1.0
C 0.2 -1.4 1.0
N 1.5 -1.8 1.0
S -0.8 -1.8 2.2
H -0.8 2.4 2.7
H -1.7 2.5 1.2
H -1.6 1.0 2.1
H 0.7 2.4 0.7
H 0.8 0.9 1.6
H 1.8 0.2 -0.5
H 1.3 1.4 -2.7
H 1.4 -0.4 -3.0
H -0.2 0.4 -2.9
H -1.1 -2.3 -1.4
H -1.7 -0.7 -1.8
H -2.2 -1.4 -0.3
H 2.1 -1.7 0.2
H 1.8 -2.4 1.7

Transition state (Å), 158 kJ/mol above it:
C -1.0 1.9 1.8
C 0.2 1.5 1.0
N -0.2 0.8 -0.3
C 0.8 0.2 -1.1
C 0.8 0.4 -2.6
C -0.2 -0.6 -0.3
C -1.4 -1.3 -1.0
C 0.3 -1.4 0.9
N 1.5 -1.8 1.1
S -0.7 -1.9 2.2
H -0.6 2.4 2.7
H -1.7 2.5 1.3
H -1.5 1.0 2.2
H 0.7 2.4 0.6
H 1.0 0.9 1.5
H 1.8 0.2 -0.6
H 1.2 1.3 -2.8
H 1.3 -0.4 -3.1
H -0.3 0.4 -2.9
H -1.1 -2.3 -1.4
H -1.7 -0.7 -1.8
H -2.2 -1.4 -0.3
H 2.2 -1.6 0.4
H 0.9 -2.3 2.2

Product (Å), at 45 kJ/mol:
C -0.9 1.9 1.9
C 0.3 1.5 1.0
N -0.2 0.8 -0.2
C 0.8 0.2 -1.1
C 0.7 0.5 -2.6
C -0.1 -0.7 -0.3
C -1.3 -1.3 -1.0
C 0.5 -1.4 0.8
N 1.7 -1.8 0.9
S -0.7 -1.8 2.1
H -0.5 2.4 2.8
H -1.6 2.5 1.3
H -1.4 1.0 2.2
H 0.8 2.4 0.6
H 1.0 0.9 1.5
H 1.8 0.3 -0.7
H 1.1 1.4 -2.8
H 1.2 -0.3 -3.1
H -0.4 0.5 -2.9
H -1.0 -2.3 -1.3
H -1.7 -0.7 -1.8
H -2.1 -1.5 -0.2
H 2.2 -1.5 0.1
H 0.2 -2.5 2.8

Changing bonds at start, saddle and product (Å; atoms numbered as listed): N9–H24 1.01, 1.37, 2.48; S10–H24 2.74, 1.66, 1.34